Partners for OC1=CCC1: lowest calculated barriers found (gas phase, electronic energies; reactants and products apart)

| partner | products | barrier (kcal/mol) | reaction energy (kcal/mol) |
|---|---|---|---|
| hydrazine | NN.O=C1CCC1 | 23.2 ± 0.5 | -14.5 ± 0.5 |
| boron trifluoride | O[C@]1(B(F)F)CC[C@H]1F | 39.0 ± 0.6 | +18.1 ± 0.6 |
| ozone | O[C@]12CC[C@H]1OOO2 | 0.3 ± 0.3 | -65.3 ± 0.4 |
| furan | O[C@]12CC[C@H]1[C@H]1C=C[C@@H]2O1 | 28.4 ± 0.4 | -12.3 ± 0.4 |
| silane | [H][H].[SiH3]OC1=CCC1 | 41.8 ± 0.4 | -16.5 ± 0.4 |
| aniline | N[C@]1([C@H]2CCC2=O)C=CC=CC1 | 36.7 ± 0.8 | -3.8 ± 0.8 |
| phenol | O=C1CC[C@H]1[C@H]1C=C(O)C=CC1 | 39.1 ± 0.5 | -6.1 ± 0.5 |
| formonitrile oxide | O=C1CCC1/C=N\O | 11.1 ± 0.6 | -48.8 ± 0.6 |
| acetic acid | CC(O)(O)C1CCC1=O | 19.6 ± 0.4 | -17.2 ± 0.4 |
| ethanol | CCOC1(O)CCC1 | 47.5 ± 0.3 | -25.9 ± 0.3 |
| methanethiol | CSC1(O)CCC1 | 39.3 ± 0.5 | -25.4 ± 0.5 |
| hydrogen cyanide | N=CC1CCC1=O | 20.6 ± 0.5 | -24.6 ± 0.5 |
| isoprene | CC1=CC[C@H]2CC[C@@]2(O)C1 | 25.3 ± 0.5 | -44.4 ± 0.4 |